Isomers, calculated energies in kcal/mol (gas phase, no zero-point energy; best shapes found; ±0.6 kcal/mol)

isomer,energy
C=CCN(C=O)OC,0.0
C=C(C=O)CNOC,8.9
C=C1CN(OC)C1O,19.4

---

isomer,energy
CN1OCC12C=NCN2,0.0
[C-]#[N+]CN[C]N(C)OC,29.3
CON(C)C1=C=NCN1,33.0

---

isomer,energy
C=C(O)C(F)=S,0.0
O=C(C=S)CF,8.4
O/C(C=S)=C\F,11.0
OC(=C=S)CF,23.0
C=C(O)[C]SF,36.6
[O-]C(=C=[SH+])CF,48.5

---

isomer,energy
CC1=C2PC=CC=C2CC1,0.0
CC1=C2PCC=CC2=CC1,0.0
CC1=CCC2=C1PCC=C2,0.5
C=C1CCC2=C1PCC=C2,2.7
CC1C=CC2=C1PCC=C2,3.4

---

isomer,energy
C[N+]12[C-]=C1CSC[SiH2]2,0.0
CN1C2=C1[SiH2]CSC2,2.3
C/N=C1/[SiH2]C[S+]2C[C-]12,4.6
C/N=C1\[SiH2]C[S+]2C[C-]12,7.4

---

isomer,energy
N#CC(CCN)C(=O)O,0.0
N=C1NCCC1=C(O)O,0.3
N#CC(CCN)=C(O)O,16.5
N=C=C(CCN)C(=O)O,19.7
N=C=C1CCNC1(O)O,32.8
NCCC1(C(=O)O)C=N1,39.4